Calculated reaction energies (gas phase, no zero-point energy; products apart, ions in contact; closed-shell steps only; from a machine-learned potential)

Reactant: C=C(N=C=CN)C(C)Br
Product: C[C@H](Br)[C@@]1(C)N=C1C=N
Reaction energy: 3 ± 3 kJ/mol

Reactant: C=C(N=C=CN)C(C)Br
Product: C=C(/N=C/C=N)C(C)Br
Reaction energy: -68 ± 3 kJ/mol

Reactant: C=C(N=C=CN)C(C)Br
Product: C#CC(C)Br.N#CCN
Reaction energy: 42 ± 3 kJ/mol

* * *

Reactant: C=C[S+](C)OCO
Product: C=C[SH+]C.O=CO
Reaction energy: -74 ± 2 kJ/mol

* * *

Reactant: C=C1C=CCC1=C=C=NC
Product: CN=C=C1CC2=C1CC=C2
Reaction energy: 61 ± 3 kJ/mol

Reactant: C=C1C=CCC1=C=C=NC
Product: CN=C=C=C1C=CC=C1C
Reaction energy: -9 ± 3 kJ/mol

* * *

Reactant: CC1=CCC(C)CO1
Product: C=CC.C=CC(C)=O
Reaction energy: 116 ± 1 kJ/mol

Reactant: CC1=CCC(C)CO1
Product: C=C(C)CCC(C)=O
Reaction energy: 8 ± 1 kJ/mol

Reactant: CC1=CCC(C)CO1
Product: C=C(C)C/C=C(/C)O
Reaction energy: 45 ± 1 kJ/mol

Reactant: CC1=CCC(C)CO1
Product: C=C=CCC(C)CO
Reaction energy: 137 ± 1 kJ/mol

Reactant: CC1=CCC(C)CO1
Product: C=CC(C)O/C=C\C
Reaction energy: 108 ± 1 kJ/mol

* * *

Reactant: C=C/C(N)=C/CS
Product: C=CC(=N)CCS
Reaction energy: 1 ± 2 kJ/mol

* * *

Reactant: C/C=C/C(C)(Cl)ON=S
Product: C/C(Cl)=C/C(C)SN=O
Reaction energy: -52 ± 3 kJ/mol

Reactant: C/C=C/C(C)(Cl)ON=S
Product: C/C(Cl)=C\C(C)SN=O
Reaction energy: -48 ± 3 kJ/mol

Reactant: C/C=C/C(C)(Cl)ON=S
Product: C/C(=C\C(C)Cl)ON=S
Reaction energy: -2 ± 3 kJ/mol